Loss of hydrogen bromide: 10 computed examples (gas phase, electronic energies; products apart; closed-shell steps only)

(reaction energy, barrier; kJ/mol)
CO[C@@]1(Cl)CCC[C@@]1(C)Br | Br.COC1(Cl)CCC=C1C | 70 ± 3 | 189 ± 3
NCC(Br)/C(O)=C/O | Br.NC/C=C(/O)C=O | 41 ± 2 | 183 ± 2
[SiH3][C@@H]1CC[C@@]1(Cl)Br | Br.[SiH3]C1=C(Cl)CC1 | 79 ± 2 | 201 ± 2
[SiH3][C@@H]1CC[C@@]1(Cl)Br | Br.[SiH3]C1CC=C1Cl | 89 ± 2 | 205 ± 2
C[C@@](Cl)(Br)C1=C(F)C[C@@H]1O | Br.C/C(Cl)=C1/C(F)=CC1O | 76 ± 3 | 177 ± 3
SC1=CC(Br)C1 | Br.S=C1C=CC1 | 71 ± 2 | 184 ± 2
C=CCC(=O)C(C)(Br)N=C | Br.C=CCC(=O)C(=C)N=C | 90 ± 3 | 178 ± 3
C[C@@](Cl)(Br)C1=C(F)C[C@@H]1O | Br.C=C(Cl)C1=C(F)CC1O | 70 ± 3 | 180 ± 9
CC[C@@H](C)[C@@H](C)CBr | Br.C=C(C)C(C)CC | 75 ± 2 | 235 ± 3
SC1=CC(Br)C1 | Br.SC1=CC=C1 | 240 ± 2 | 239 ± 2